Computed reactant, transition state and product (gas phase, no zero-point energy; from a machine-learned potential, ±0.02 eV)

CN(S)C([SiH3])[SiH3] → C/N=C/[SiH3].[SiH3]S

Reactant (Å):
C 1.9 -0.2 -1.0
N 0.8 0.6 -0.4
S 0.5 1.9 -1.4
C -0.3 -0.2 -0.0
Si -1.9 0.8 0.3
Si 0.1 -1.2 1.6
H 2.2 -1.0 -0.3
H 1.6 -0.7 -2.0
H 2.7 0.4 -1.3
H -0.0 1.3 -2.5
H -0.6 -1.0 -0.8
H -1.6 2.0 1.1
H -2.6 1.1 -0.9
H -2.8 -0.1 1.1
H -0.9 -2.3 1.7
H -0.1 -0.2 2.7
H 1.4 -1.7 1.6

Transition state (Å), 2.28 eV above it:
C 1.9 -0.3 -1.3
N 1.1 0.3 -0.3
S -0.0 1.8 -1.3
C 0.0 -0.5 0.2
Si -1.7 0.8 -0.0
Si 0.1 -0.9 2.0
H 2.5 -1.0 -0.9
H 1.3 -0.8 -2.1
H 2.5 0.5 -1.8
H -0.3 1.0 -2.3
H -0.2 -1.3 -0.5
H -1.5 1.4 1.4
H -2.6 1.8 -0.7
H -2.5 -0.4 -0.1
H -1.3 -1.4 2.4
H 0.4 0.3 2.7
H 1.0 -2.0 2.3

Product (Å), at -0.53 eV:
C 2.0 -0.6 -1.3
N 1.4 -0.4 0.0
S -0.4 2.5 -1.8
C 0.7 -1.3 0.5
Si -1.7 1.5 -0.3
Si -0.1 -1.2 2.2
H 3.0 -0.5 -1.2
H 1.7 -1.5 -1.7
H 1.6 0.2 -1.9
H -1.4 2.4 -2.8
H 0.5 -2.3 -0.1
H -0.9 1.6 0.9
H -3.0 2.2 -0.2
H -1.9 0.1 -0.7
H -1.6 -1.1 2.1
H 0.4 0.0 2.9
H 0.2 -2.4 3.0

Bond lengths, start to saddle to product (Å; atoms in order): N2–S3 1.70, 2.16, 3.84; C4–Si5 1.89, 2.18, 3.80; S3–Si5 3.11, 2.32, 2.13


O=N[C@]1(O)C[C@H]1[SiH3] → OC1=NOCC1[SiH3] ([1,3] shift of a group)

Reactant (Å):
O -0.9 2.1 -1.7
N -0.6 2.2 -0.5
C 0.0 1.0 0.0
O 0.2 1.1 1.4
C 1.0 0.3 -0.8
C -0.4 -0.3 -0.5
Si -0.5 -1.8 0.7
H 0.9 1.8 1.6
H 1.1 0.7 -1.8
H 1.8 -0.1 -0.3
H -1.1 -0.3 -1.3
H -0.7 -3.0 -0.1
H 0.7 -1.9 1.5
H -1.7 -1.6 1.6

Transition state (Å), 1.31 eV above it:
O -0.5 2.4 -1.6
N -0.5 2.2 -0.4
C -0.2 1.1 0.2
O 0.0 1.1 1.6
C 1.0 -0.2 -1.2
C -0.3 -0.2 -0.5
Si -0.4 -1.7 0.7
H 0.2 2.0 1.8
H 1.0 0.1 -2.2
H 1.9 -0.2 -0.6
H -1.1 -0.2 -1.2
H -0.6 -2.9 -0.1
H 0.8 -1.8 1.5
H -1.6 -1.5 1.6

Product (Å), at -1.45 eV:
O 0.7 1.7 -1.4
N 0.3 2.1 -0.1
C -0.3 1.2 0.4
O -0.9 1.3 1.7
C 0.6 0.2 -1.4
C -0.4 -0.1 -0.4
Si -0.1 -1.7 0.6
H -0.7 2.2 2.0
H 0.4 -0.1 -2.4
H 1.6 -0.1 -1.1
H -1.4 -0.1 -0.8
H -0.1 -2.8 -0.3
H 1.2 -1.6 1.3
H -1.2 -1.9 1.6

Changing bonds at start, saddle and product (Å; atoms numbered as listed): C3–C5 1.50, 2.26, 2.26; O1–C5 2.78, 2.96, 1.44


CC1(N2OO2)CO1 → CC1([N+](=O)[O-])CO1 (ring opening)

Reactant (Å):
C 0.2 -0.2 1.5
C -0.1 0.3 0.1
N 1.0 1.1 -0.5
O 1.9 0.2 -1.1
O 1.0 1.1 -1.9
C -1.0 -0.4 -0.8
O -1.4 0.8 -0.2
H 1.1 -0.8 1.5
H -0.6 -0.7 1.9
H 0.4 0.7 2.1
H -1.5 -1.3 -0.4
H -0.9 -0.4 -1.9

Transition state (Å), 0.81 eV above it:
C 0.2 -0.2 1.5
C -0.1 0.2 0.1
N 1.0 1.0 -0.6
O 2.0 0.2 -1.0
O 0.9 1.3 -1.8
C -1.0 -0.5 -0.8
O -1.3 0.8 -0.2
H 1.1 -0.8 1.5
H -0.6 -0.7 1.9
H 0.4 0.7 2.1
H -1.6 -1.3 -0.4
H -0.9 -0.4 -1.9

Product (Å), at -3.30 eV:
C 0.3 -0.3 1.4
C -0.1 0.2 -0.0
N 1.0 0.8 -0.8
O 2.2 0.7 -0.3
O 0.7 1.5 -1.8
C -1.1 -0.5 -0.8
O -1.3 0.8 -0.2
H 1.1 -1.0 1.3
H -0.6 -0.7 1.8
H 0.6 0.6 1.9
H -1.7 -1.3 -0.4
H -1.0 -0.4 -1.9

Bond lengths, start to saddle to product (Å; atoms in order): O4–O5 1.47, 1.82, 2.17